Calculated reactions (electronic energies, gas phase; reactants and products apart; closed-shell steps only)

reactant: CC(ON(C)C)S[N:2]([NH:1]C)[F:3]
product: CC(ON(C)C)S/[N:2]=[N:1]/C.[FH:3]
bonds: broken N1–H4, N2–F3; formed F3–H4
reaction energy: -35.7 ± 0.8 kcal/mol
barrier: 11.3 ± 0.8 kcal/mol

reactant: CNN(F)SC(C)[O:1][N:2](C)[CH3:3]
product: CNN(F)SC(C)[OH:1].C[N:2]=[CH2:3]
bonds: broken O1–N2, C3–H4; formed O1–H4
reaction energy: -17.5 ± 0.8 kcal/mol
barrier: 62.2 ± 0.8 kcal/mol

reactant: Br[CH:2]=[S:1].C=C(C)[CH2:4]C=[CH2:3]
product: C=C(C)/[CH:4]=C/[CH2:3][S:1][CH2:2]Br
bonds: broken C4–H5; formed S1–C3, C2–H5
reaction energy: -29.6 ± 0.6 kcal/mol
barrier: 16.3 ± 0.6 kcal/mol

reactant: Br[CH:2]=[S:1].C=CCC(=[CH2:3])[CH3:4]
product: C=CCC([CH2:3][CH:2](Br)[SH:1])=[CH2:4]
bonds: broken C4–H5; formed S1–H5, C2–C3
reaction energy: -21.4 ± 0.6 kcal/mol
barrier: 16.8 ± 0.6 kcal/mol

reactant: Br[CH:2]=[S:1].C=C[CH2:3]C(C)=[CH2:4]
product: C=C/[CH:3]=C(\C)[CH2:4][S:1][CH2:2]Br
bonds: broken C3–H5; formed S1–C4, C2–H5
reaction energy: -26.8 ± 0.6 kcal/mol
barrier: 18.7 ± 0.6 kcal/mol

reactant: Br[CH:2]=[S:1].C=CCC(=[CH2:3])[CH3:4]
product: C=CCC([CH2:3][S:1][CH2:2]Br)=[CH2:4]
bonds: broken C4–H5; formed S1–C3, C2–H5
reaction energy: -21.0 ± 0.6 kcal/mol
barrier: 20.4 ± 0.7 kcal/mol

reactant: N=C[C@@]1(O)[C@H](F)O[NH:3][C@H:1]1[OH:2]
product: N=C[C@@](O)([C@H](F)O[NH2:3])[CH:1]=[O:2]
bonds: broken C1–N3, O2–H4; formed N3–H4
reaction energy: 9.3 ± 0.7 kcal/mol
barrier: 48.2 ± 0.7 kcal/mol

reactant: N=C[C@@]1(O)[C@H](F)[O:3][NH:2][C@H:1]1O
product: N=C[C@@](O)([C@H](F)[OH:3])[C:1](O)=[NH:2]
bonds: broken C1–H4, N2–O3; formed O3–H4
reaction energy: -38.9 ± 0.7 kcal/mol
barrier: 62.9 ± 2.2 kcal/mol

reactant: N=C[C@]1([OH:1])[C@H:2](O)[NH:3][O:4][C@H:5]1[F:6]
product: N=CC([OH:1])([C:2](O)=[NH:3])[CH:5]=[O:4].[FH:6]
bonds: broken O1–H7, C2–H8, N3–O4, C5–F6; formed O1–H8, F6–H7
reaction energy: -30.2 ± 0.7 kcal/mol
barrier: 80.0 ± 0.7 kcal/mol

reactant: C[C@@:1]1([Cl:2])C[C@@H:3](N)[O:4]1
product: C[C:1](C[CH:3](N)[Cl:2])=[O:4]
bonds: broken C1–Cl2, C3–O4; formed Cl2–C3
reaction energy: -15.3 ± 0.5 kcal/mol
barrier: 21.7 ± 0.5 kcal/mol

reactant: C[C@@:1]1(Cl)[CH2:2][C@@H:3](N)[O:4]1
product: C[C:1](Cl)=[CH2:2].N[CH:3]=[O:4]
bonds: broken C1–O4, C2–C3
reaction energy: 0.1 ± 0.5 kcal/mol
barrier: 56.8 ± 0.5 kcal/mol